Computed reactions, easiest found (gas phase, electronic energies; reactants and products apart; closed-shell steps only)

Br.NCCCl
* CC(N)Br.Cl, Ea = 187 ± 2 kJ/mol; energy change -38 ± 2 kJ/mol
* Cl.NCCBr, Ea = 232 ± 2 kJ/mol; energy change -10 ± 2 kJ/mol

COCCCl.Cl
* CO.ClCCCl, Ea = 221 ± 2 kJ/mol; energy change -8 ± 2 kJ/mol
* CCl.OCCCl, Ea = 233 ± 2 kJ/mol; energy change -20 ± 2 kJ/mol

Cl.ClCOc1ccccc1
* ClCOC1(Cl)C=CC=CC1, Ea = 159 ± 3 kJ/mol; energy change 66 ± 3 kJ/mol
* ClCOC1=CC=CC(Cl)C1, Ea = 187 ± 3 kJ/mol; energy change 53 ± 3 kJ/mol
* ClCOC1=CC=CCC1Cl, Ea = 197 ± 3 kJ/mol; energy change 58 ± 3 kJ/mol
* ClCOC1=CCC(Cl)C=C1, Ea = 218 ± 3 kJ/mol; energy change 62 ± 3 kJ/mol
* ClCO[C@@H]1C=CC=C[C@H]1Cl, Ea = 234 ± 3 kJ/mol; energy change 78 ± 3 kJ/mol

Cl.OCCCl
* ClCCCl.O, Ea = 236 ± 2 kJ/mol; energy change -22 ± 1 kJ/mol
* C=O.CCl.Cl, Ea = 246 ± 2 kJ/mol; energy change 87 ± 1 kJ/mol

C[Si](C)(C)CCl.Cl
* C.C[Si](C)(Cl)CCl, Ea = 156 ± 2 kJ/mol; energy change -120 ± 2 kJ/mol
* CCl.C[Si](C)(C)Cl, Ea = 172 ± 2 kJ/mol; energy change -117 ± 2 kJ/mol
* C[Si](C)(CCl)CCl.[H][H], Ea = 409 ± 2 kJ/mol; energy change 88 ± 2 kJ/mol

C#N.CC(=O)CCl
* C/C(=C\Cl)OC=N, Ea = 161 ± 2 kJ/mol; energy change 10 ± 2 kJ/mol
* C=C(CCl)OC=N, Ea = 163 ± 2 kJ/mol; energy change 16 ± 2 kJ/mol
* [C-]#[N+]C(C)(O)CCl, Ea = 203 ± 2 kJ/mol; energy change 8 ± 2 kJ/mol
* CC1(Cl)CN=CO1, Ea = 213 ± 2 kJ/mol; energy change -72 ± 2 kJ/mol
* C=NO/C(C)=C/Cl, Ea = 256 ± 2 kJ/mol; energy change 157 ± 2 kJ/mol
* C=NOC(=C)CCl, Ea = 270 ± 2 kJ/mol; energy change 164 ± 2 kJ/mol